Calculated reactions, lowest barriers found (gas phase, electronic energies; products apart)

reaction, barrier, reaction energy (kcal/mol)
O=C1C2CCN1PCS2 -> C1CC2SCPOC2=N1 | 43.4 ± 0.7 | -4.2 ± 0.6
O=C1C2CCN1PCS2 -> OC1=NCCC1SC=P | 47.2 ± 0.6 | +15.4 ± 0.6
O=C1C2CCN1PCS2 -> C=PN1CCC(S)C1=O | 60.4 ± 0.7 | -4.9 ± 0.6
O=C1C2CCN1PCS2 -> OC1=C2CCN1PCS2 | 81.8 ± 0.7 | +45.7 ± 0.6
O=C1C2CCN1PCS2 -> O=CC1CC=NPCS1 | 82.4 ± 0.7 | +15.9 ± 0.6
C=C1[C@@H](S)CC[C@]1(C)CC -> CC[C@@]1(C)CC[C@@H]2S[C@@]21C | 47.8 ± 0.7 | -8.2 ± 0.7
C=C1[C@@H](S)CC[C@]1(C)CC -> C=C1C=CCC1(C)CC.S | 61.9 ± 2.1 | +15.0 ± 0.7
C=C1[C@@H](S)CC[C@]1(C)CC -> C=CC(S)/C(C)=C(/C)CC | 85.2 ± 2.1 | +17.4 ± 0.7
C[C@@H]1C[C@](C)(O)O[C@@H]1C -> CC(=O)C[C@@H](C)[C@@H](C)O | 42.6 ± 0.4 | +3.9 ± 0.4
C[C@@H]1C[C@](C)(O)O[C@@H]1C -> CC(=O)OC(C)C(C)C | 82.2 ± 0.4 | -8.0 ± 0.4
C[C@@H]1C[C@](C)(O)O[C@@H]1C -> C.C[C@@H]1CC(=O)O[C@@H]1C | 82.8 ± 0.4 | -2.2 ± 0.4